[1,4] hydrogen shift: 12 computed examples (gas phase, no zero-point energy; closed-shell steps only; machine-learned potential)

(barrier; kJ/mol)
O=C([O-])C1=[NH+]CN=N1>>O=C(O)C1=NCN=N1  8 ± 2
CC(=O)C(S)=C=N>>C/C(O)=C(/[S-])C#[NH+]  58 ± 2
CC(=N)N(C)NC=O>>C/C(N)=[N+](C)/N=C\[O-]  65 ± 2
C[C@@]1(S)COC2=C[C@@H]21>>C[C@@]1([S-])C[O+]=C2C[C@@H]21  68 ± 2
NC(N)SS>>NC([NH3+])S[S-]  92 ± 2
ONCOC(Cl)=C=S>>O/[NH+]=C/O/C(Cl)=C/[S-]  150 ± 2
C=C(N)C(=S)NC>>C/N=C(\[S-])C(C)=[NH2+]  152 ± 2
N=C(O)C(N)=O>>N=C([O-])C(=[NH2+])O  157 ± 2
CC(=O)C(S)=C=N>>CC(=O)C([S-])=C=[NH2+]  204 ± 2
C=C(CO)N1CC1>>CC(C[O-])=[N+]1CC1  237 ± 2
CC(=O)C(S)=C=N>>C=C([O-])C(=[SH+])C=N  245 ± 9
C=C1NC/C(=N/COC)O1>>COC[N-]c1c[nH+]c(C)o1  325 ± 3